Calculated reactions (gas phase, electronic energies; relative to separate molecules; from a machine-learned potential, ±0.7 kcal/mol)

reactant: NC(S)=C=C1OC=NC1O
product: NC(=S)C#CC(O)/N=C\O
barrier: 32 kcal/mol

reactant: NC(S)=C=C1OC=NC1O
product: [NH3+]C([S-])=C=C1OC=NC1O
barrier: 33 kcal/mol

reactant: NC(S)=C=C1OC=NC1O
product: N=C(S)/C=C1\OC=NC1O
barrier: 43 kcal/mol

reactant: NC(S)=C=C1OC=NC1O
product: N=COC(=C=C(N)S)C=O
barrier: 51 kcal/mol

reactant: NC(S)=C=C1OC=NC1O
product: N=C=C=C1OC=NC1O.S
barrier: 58 kcal/mol

---

reactant: COC(O)CC=N
product: C=CN.COC=O
barrier: 47 kcal/mol

reactant: COC(O)CC=N
product: CO.N=CCC=O
barrier: 48 kcal/mol

reactant: COC(O)CC=N
product: CO/C=C/C=N.O
barrier: 68 kcal/mol

reactant: COC(O)CC=N
product: COC(O)/C=C\N
barrier: 72 kcal/mol

reactant: COC(O)CC=N
product: CC=N.COC=O
barrier: 82 kcal/mol

---

reactant: C#CC(=O)C=C.N/C=C/B1CC1
product: C#CC(=O)[C@@H](C)[C@H](C=N)B1CC1
barrier: 35 kcal/mol